Computed reactions and their energies (gas phase, electronic energies; products apart; from a machine-learned potential, ±0.7 kcal/mol)

product, reaction energy (kcal/mol)

**C=C=C(C=C)C(=C)COC**
C=C1CC=C1C(=C)COC	-7.7
C=CC1=C(COC)CC1=C	-8.8
C#C/C(=C\C)C(=C)COC	-4.1


**C[C@@]12C[C@]1(F)OCON2**
C=O.CC(=N)CC(=O)F	-50.8
CC12C=C1OCON2.F	47.5
CC1(NOCO)C=C1F	36.6


**C=C=N[C@@H]1OC[C@@H](F)[C@H]1OC**
CC#N.COC1=COCC1F	-9.8
C#C/N=C/[C@H](OC)[C@H](F)CO	20.2
CO[C@H]1[C@@H]2N=C(C)[C@@]1(F)CO2	-21.6